Calculated reactions, lowest barriers found (gas phase, electronic energies; relative to separate molecules; from a machine-learned potential, ±0.05 eV)

From C=[N+](C)[O-].CC(=O)c1ccc(C(F)(F)F)cc1
1. CC(=O)[C@]12C=CC(C(F)(F)F)=C[C@H]1ON(C)C2; energy change +0.20 eV, Ea = 1.04 eV  (cycloaddition)